Retro-[2+2] cycloaddition: 10 computed examples (gas phase, electronic energies; products apart; closed-shell steps only)

barrier, reaction energy in kJ/mol
OCC1(F)CCC1 | C=C.C=C(F)CO | 296 ± 9 | 116 ± 2
CN1B(O)CC1=O | C=C=O.CN=BO | 274 ± 2 | 234 ± 2
CSN1CNC1=O | C=NSC.N=C=O | 183 ± 2 | 39 ± 2
C#CN1OC(=O)C1=O | C#CN=C=O.O=C=O | 101 ± 9 | -308 ± 2
CC1(NO)CNC1 | C=C(C)NO.C=N | 282 ± 9 | 51 ± 2
CC[C@@]1(S)CS[C@@H]1O | C=C(S)CC.OC=S | 251 ± 2 | 67 ± 2
CC[C@@]1(N)C[SiH2][C@H]1C | C=C(N)CC.CC=[SiH2] | 234 ± 2 | 189 ± 2
CCC1(F)NNC1=O | CCC(=N)F.N=C=O | 188 ± 2 | -120 ± 2
CCC(C)C1(S)CCC1 | C=C.C=C(S)C(C)CC | 262 ± 9 | 91 ± 3
CC1C=C(C#CN(N)CN)O1 | C#CC#CN(N)CN.CC=O | 256 ± 3 | 62 ± 3